Calculated reactions, lowest barriers found (gas phase, electronic energies; reactants and products apart; closed-shell steps only; from a machine-learned potential)

CC[C@H](C)[C@@](C)(CF)CCl
→ CC[C@H](C)C[C@@](C)(F)CCl: barrier 348 ± 3 kJ/mol; reaction energy -23 ± 3 kJ/mol
→ CCC(C)/C(C)=C/F.CCl: barrier 373 ± 9 kJ/mol; reaction energy 88 ± 3 kJ/mol
→ C=C(CF)CCl.CCCC: barrier 466 ± 3 kJ/mol; reaction energy 91 ± 3 kJ/mol

C=C(C=S)CN.CC/C=C/C=N
→ CC[C@H]1CC(CN)=CS[C@@H]1C=N: barrier 59 ± 4 kJ/mol; reaction energy -155 ± 4 kJ/mol
→ CC/C=C/C(=N)C/C(=C\S)CN: barrier 156 ± 4 kJ/mol; reaction energy -97 ± 4 kJ/mol
→ C=C(C=S)C(N)N/C=C\CCC: barrier 184 ± 4 kJ/mol; reaction energy -54 ± 4 kJ/mol
→ N=C/C=C/CCC/C(=C\S)CN: barrier 223 ± 4 kJ/mol; reaction energy -75 ± 4 kJ/mol

C=C=C(F)C(=C)C
→ C=C1CC(C)=C1F: barrier 144 ± 2 kJ/mol; reaction energy -36 ± 2 kJ/mol
→ C=C=C.CC#CF: barrier 340 ± 2 kJ/mol; reaction energy 228 ± 2 kJ/mol

C=CCSCBr.SC1OCNS1
→ BrCSCCCSC1OCNS1: barrier 223 ± 4 kJ/mol; reaction energy -94 ± 4 kJ/mol
→ C[C@H](CSCBr)S[C@@H]1OCNS1: barrier 250 ± 4 kJ/mol; reaction energy -94 ± 4 kJ/mol
→ C[C@H](CSCBr)[C@@]1(S)OCNS1: barrier 351 ± 4 kJ/mol; reaction energy -101 ± 4 kJ/mol

CC1=C(CN)C(O)CO1
→ Cc1occc1CN.O: barrier 247 ± 3 kJ/mol; reaction energy 1 ± 3 kJ/mol
→ CC(=O)/C(CN)=C(\C)O: barrier 267 ± 3 kJ/mol; reaction energy -39 ± 3 kJ/mol
→ CO/C(C)=C(\C=O)CN: barrier 392 ± 3 kJ/mol; reaction energy 59 ± 3 kJ/mol

O=C(Cl)C(=O)OC1=CC1
→ O=C(Cl)OC1=CC1.[C-]#[O+]: barrier 184 ± 3 kJ/mol; reaction energy -1 ± 3 kJ/mol
→ O=C=C(Cl)OC1CC1=O: barrier 222 ± 3 kJ/mol; reaction energy 96 ± 3 kJ/mol
→ O=C1C=C1.O=CCl.[C-]#[O+]: barrier 275 ± 3 kJ/mol; reaction energy 32 ± 3 kJ/mol